Calculated reactions, lowest barriers found (gas phase, electronic energies; products apart; from a machine-learned potential, ±0.6 kcal/mol)

CC1OC(=O)CN1C

| product | barrier (kcal/mol) | reaction energy (kcal/mol) | kind |
|---|---|---|---|
| C=CN(C)CC(=O)O | 45.1 | 9.4 |  |
| CC(=O)N(C)CC=O | 70.0 | 3.8 |  |
| C=COC(=O)CNC | 72.2 | 19.2 |  |
| C.C[n+]1coc([O-])c1 | 80.2 | 28.4 | loss of methane |
| CC(=O)CN(C)C=O | 83.4 | 0.1 |  |
| CC(O)N(C)C=C=O | 88.1 | 35.9 |  |